Easiest reactions found, calculated (electronic energies, gas phase; reactants and products apart; closed-shell steps only)

Reactions of CC(=S)N(C)C.Oc1cnco1

| product | barrier (kcal/mol) | reaction energy (kcal/mol) |
|---|---|---|
| CN(C)C(C)(S)Oc1cnco1 | 21 ± 1 | 4 ± 1 |
| CN(C)[C@]1(C)S[C@H]2N=C[C@]1(O)O2 | 29 ± 1 | -1 ± 1 |
| C[C@H](S[C@@H]1N=COC1=O)N(C)C | 33 ± 1 | -13 ± 1 |
| C.CN(C)C(=S)Oc1cnco1 | 75 ± 1 | 0 ± 1 |

Reactions of C=N[C@]1(O)[C@H]2C(C)=C(S)[C@H]21

| product | barrier (kcal/mol) | reaction energy (kcal/mol) |
|---|---|---|
| C=NC1(O)C=C(C)C(S)=C1 | 28 ± 2 | -36 ± 1 |
| C=NC(=O)[C@H]1C=C(C)[C@@H]1S | 31 ± 1 | -30 ± 1 |
| C=NC(=O)[C@@H]1C=C(S)[C@H]1C | 33 ± 1 | -29 ± 1 |
| C=NC1(O)C=C(C)C(=S)C1 | 49 ± 1 | -48 ± 1 |

Reactions of CCC(=S)C#CCN

| product | barrier (kcal/mol) | reaction energy (kcal/mol) |
|---|---|---|
| CCC(S)=C=C=CN | 49 ± 1 | 6 ± 1 |
| CCC1=C(/C=C\N)S1 | 53 ± 1 | 3 ± 1 |
| C=C.NCC=C=C=S | 60 ± 1 | 30 ± 1 |
| CCC(S)=C=C1CN1 | 62 ± 1 | 25 ± 1 |

Reactions of CC1CCC[Si]1(C)C

| product | barrier (kcal/mol) | reaction energy (kcal/mol) |
|---|---|---|
| C=C[Si](C)(C)CCC | 85 ± 2 | 15 ± 1 |
| C.C=[Si]1CCCC1C | 94 ± 1 | 51 ± 1 |
| C[Si]1(C)CCCCC1 | 126 ± 2 | -5 ± 1 |